Lowest calculated barriers found (electronic energies, gas phase; relative to separate molecules; products apart, ions in contact; closed-shell steps only; from a machine-learned potential)

Reactions of C=C1OC1CO.CCO/C=C/F
- C=C1O[C@@H]1CO[C@@H](F)COCC: barrier 58.2 ± 0.8 kcal/mol; reaction energy -23.0 ± 0.8 kcal/mol  (addition)

Reactions of COCCCO.O=CO
- COCCCOC(O)O: barrier 41.4 ± 0.4 kcal/mol; reaction energy -2.4 ± 0.4 kcal/mol  (addition)
- COCCCOC=O.O: barrier 44.1 ± 0.4 kcal/mol; reaction energy -4.1 ± 0.4 kcal/mol
- COC=O.OCCCO: barrier 69.9 ± 0.4 kcal/mol; reaction energy -0.8 ± 0.4 kcal/mol
- COC(C=O)CCO.O: barrier 83.7 ± 0.4 kcal/mol; reaction energy 8.7 ± 0.4 kcal/mol
- OCCCOCC(O)O: barrier 84.3 ± 0.4 kcal/mol; reaction energy -2.8 ± 0.4 kcal/mol  (addition)

Reactions of CC(C)(CO)[C@@H](Br)[C@H](N)Cl
- CC(C)(CO)/C(Br)=C/N.Cl: barrier 21.7 ± 0.7 kcal/mol; reaction energy 14.8 ± 0.7 kcal/mol  (loss of hydrogen chloride)
- CC(C)(CO)C(Br)C=N.Cl: barrier 25.1 ± 0.7 kcal/mol; reaction energy 15.8 ± 0.7 kcal/mol  (loss of hydrogen chloride)
- CC(C)(Br)[C@H](CO)[C@H](N)Cl: barrier 57.1 ± 0.7 kcal/mol; reaction energy 0.1 ± 0.7 kcal/mol
- CC(C)(CO)/C(Br)=C\N.Cl: barrier 73.8 ± 0.7 kcal/mol; reaction energy 19.2 ± 0.7 kcal/mol  (loss of hydrogen chloride)
- C=O.CC(C)[C@@H](Br)[C@H](N)Cl: barrier 94.5 ± 0.7 kcal/mol; reaction energy 18.1 ± 0.7 kcal/mol  (loss of formaldehyde)
- CC(C)(CO)CBr.N=CCl: barrier 104.8 ± 0.8 kcal/mol; reaction energy 17.9 ± 0.7 kcal/mol

Reactions of O[C@@]12S[C@@H]1[C@H]2S
- O/C(C=S)=C\S: barrier 20.7 ± 0.4 kcal/mol; reaction energy -43.2 ± 0.4 kcal/mol
- OC(=S)/C=C\S: barrier 27.5 ± 0.4 kcal/mol; reaction energy -48.7 ± 0.4 kcal/mol

Reactions of NC(=O)COCS
- NC1(O)COCS1: barrier 34.3 ± 0.5 kcal/mol; reaction energy 9.3 ± 0.5 kcal/mol
- C=S.NC(=O)CO: barrier 44.2 ± 0.5 kcal/mol; reaction energy 18.4 ± 0.5 kcal/mol
- N=C(O)COCS: barrier 47.3 ± 0.5 kcal/mol; reaction energy 12.0 ± 0.5 kcal/mol  ([1,3] hydrogen shift)
- N/C(O)=C\OCS: barrier 68.2 ± 0.5 kcal/mol; reaction energy 25.6 ± 0.5 kcal/mol  ([1,3] hydrogen shift)
- C=C(N)O.O=CS: barrier 68.5 ± 0.5 kcal/mol; reaction energy 21.9 ± 0.5 kcal/mol
- N[C@@]1(O)CO[C@@H]1S: barrier 82.0 ± 0.6 kcal/mol; reaction energy 26.2 ± 0.5 kcal/mol
- COCS.N=C=O: barrier 105.7 ± 0.5 kcal/mol; reaction energy 17.9 ± 0.5 kcal/mol  (loss of isocyanic acid)

Reactions of BC1(O)C=C1.N=CC=O
- BNC(C=O)C1(O)C=C1: barrier 10.9 ± 0.6 kcal/mol; reaction energy -57.5 ± 0.6 kcal/mol

Reactions of ClC1=CCNN1.O=NC1CCC1
- ClC1=CC[NH+]=N1.[O-]NC1CCC1: barrier 14.8 ± 2.2 kcal/mol; reaction energy 3.0 ± 2.2 kcal/mol  (hydrogen transfer between molecules)
- ClC1=[NH+][N-]CC1.ON=C1CCC1: barrier 32.4 ± 0.9 kcal/mol; reaction energy -3.3 ± 0.8 kcal/mol

Reactions of C=CN(C)C.COCOC(C)=O
- C=C(OCOC)OC(C)N(C)C: barrier 34.1 ± 0.8 kcal/mol; reaction energy 11.3 ± 0.8 kcal/mol  (addition)
- C=C(OCCN(C)C)OCOC: barrier 59.8 ± 0.8 kcal/mol; reaction energy 19.3 ± 0.8 kcal/mol  (addition)
- COC(CCOC(C)=O)N(C)C: barrier 84.5 ± 0.9 kcal/mol; reaction energy -21.4 ± 0.8 kcal/mol
- C=CN(C)COC.COC(C)=O: barrier 89.1 ± 0.8 kcal/mol; reaction energy -0.9 ± 0.8 kcal/mol